Calculated barriers for different R in [R]C#CC (gas phase, no zero-point energy; closed-shell steps only; lowest routes found; machine-learned potential)

R = dimethylphosphino: CC#CP(C)C → CP(C)C1=CC1

barrier, kcal/mol
CC#C[Si](C)(C)C → C[Si](C)(C)C1=CC1: 67.7 ± 0.5
CC#CBr → BrC1=CC1: 75.2 ± 0.3
CC#CCl → ClC1=CC1: 75.6 ± 0.3
CC#CCCl → ClCC1=CC1: 75.9 ± 0.4
CC#CC#N → N#CC1=CC1: 76.2 ± 0.3
CC#CC(N)=O → NC(=O)C1=CC1: 76.6 ± 0.4
C=C(C)C#CC → C=C(C)C1=CC1: 77.0 ± 0.3
CC#CP(C)C → CP(C)C1=CC1: 77.7 ± 0.4
CC#CC → CC1=CC1: 80.6 ± 0.2